Easiest reactions found, calculated (gas phase, no zero-point energy; relative to the pair in contact; products in contact; ±0.6 kcal/mol)

CC(=O)CCF.O=[N+]=O

| product | barrier (kcal/mol) | reaction energy (kcal/mol) | kind |
|---|---|---|---|
| CC1=[O+]CC1.O=[N+]([O-])F | 24.2 | 7.7 |  |